[R]C(C)C(=O)[O-] ([1,3] shift of a group): computed barriers against R (gas phase, electronic energies; closed-shell steps only; lowest routes found)

R = benzyl: CC(Cc1ccccc1)C(=O)[O-] → CO/C([O-])=C/Cc1ccccc1

| R | barrier (kcal/mol) | reaction energy (kcal/mol) |
|---|---|---|
| 4-fluorophenyl | 88.9 ± 0.8 | +23.8 ± 0.8 |
| benzyl | 99.8 ± 0.5 | +37.0 ± 0.5 |
| methylsulfonyl | 96.4 ± 0.7 | +24.4 ± 0.6 |
| 4-pyridyl | 84.2 ± 0.8 | +18.7 ± 0.8 |
| H | 101.5 ± 0.2 | +37.5 ± 0.2 |
| nitro | 84.4 ± 0.6 | +22.5 ± 0.6 |
| dimethylphosphino | 94.5 ± 0.6 | +28.5 ± 0.6 |
| 4-methoxyphenyl | 89.2 ± 0.6 | +24.9 ± 0.5 |
| 2-hydroxyethyl | 109.2 ± 0.3 | +38.4 ± 0.3 |
| isopropyl | 99.8 ± 0.3 | +38.1 ± 0.3 |
| methylthio | 95.0 ± 0.5 | +31.8 ± 0.5 |
| chloro | 96.8 ± 0.4 | +39.4 ± 0.4 |
| 4-(trifluoromethyl)phenyl | 84.2 ± 1.1 | +18.7 ± 1.1 |